Isomers, calculated energies in kcal/mol (gas phase, no zero-point energy; best shapes found; from a machine-learned potential, ±0.8 kcal/mol)

C/N=C1\CC[C@@](Br)(CF)[C@@H]1C < C[C@H]1CN(C)C=C[C@]1(Br)CF < CC1=CN(C)[C@@H](C)[C@@]1(Br)CF < C=C[C@@](Br)(CF)[C@H](C)/C=N/C
0.0, 4.7, 7.6, 24.4